Easiest reactions found, calculated (gas phase, no zero-point energy; reactants and products apart; closed-shell steps only; machine-learned potential)

{"reactant": "C=C/C(C#N)=C(/C)CC", "reactions_kcal_mol": [{"product": "C/C=C(C)/C(C#N)=C\\C", "barrier": 40.2, "reaction_energy": 2.0, "error": 0.6, "type": "[1,5] hydrogen shift"}, {"product": "C=CC(=C=N)C(=C)CC", "barrier": 65.3, "reaction_energy": 30.4, "error": 0.7, "type": "[1,5] hydrogen shift"}, {"product": "C=C(C)/C(C#N)=C\\CC", "barrier": 74.3, "reaction_energy": 3.7, "error": 0.6, "type": "[1,5] shift of a group"}]}

* * *

{"reactant": "COC(=O)C#CCCF", "reactions_kcal_mol": [{"product": "C=O.O=C=C=CCCF", "barrier": 58.0, "reaction_energy": 33.3, "error": 0.7, "type": "loss of formaldehyde"}, {"product": "COC(O)=C=C=CCF", "barrier": 62.6, "reaction_energy": 29.9, "error": 0.6, "type": "[1,5] hydrogen shift"}, {"product": "C=O.O=CC#CCCF", "barrier": 85.8, "reaction_energy": 33.7, "error": 0.6, "type": "loss of formaldehyde"}, {"product": "COC(=O)/C=C1\\CC1F", "barrier": 103.9, "reaction_energy": 4.6, "error": 0.6}]}

* * *

{"reactant": "CCC(C)([SiH3])C(C)=C=O", "reactions_kcal_mol": [{"product": "CC[C@]1(C)[SiH2][C@]1(C)C=O", "barrier": 33.0, "reaction_energy": 5.6, "error": 0.7}]}

* * *

{"reactant": "CN1CC[C@](N)(F)[C@H]1Cl", "reactions_kcal_mol": [{"product": "CN1CC[C@@](N)(Cl)[C@@H]1F", "barrier": 33.4, "reaction_energy": 2.3, "error": 0.6}, {"product": "CN1C[C@@](N)(F)C[C@@H]1Cl", "barrier": 44.4, "reaction_energy": -2.6, "error": 0.6}, {"product": "CN1CC=C(N)C1Cl.F", "barrier": 44.7, "reaction_energy": 15.5, "error": 0.7, "type": "loss of hydrogen fluoride"}, {"product": "CN1CCC(=N)C1Cl.F", "barrier": 45.1, "reaction_energy": 12.6, "error": 0.7, "type": "loss of hydrogen fluoride"}, {"product": "CN1CC=C(F)C1Cl.N", "barrier": 73.0, "reaction_energy": 25.0, "error": 0.6, "type": "loss of ammonia"}, {"product": "CN1C[C@H](F)[C@H](N)[C@H]1Cl", "barrier": 77.0, "reaction_energy": 9.2, "error": 0.6}, {"product": "CCl.NC1(F)C=NCC1", "barrier": 79.2, "reaction_energy": 16.3, "error": 0.6, "type": "loss of chloromethane"}, {"product": "CN(CCl)CCC(=N)F", "barrier": 99.3, "reaction_energy": 10.3, "error": 0.6}, {"product": "CCN(C)C(Cl)C(=N)F", "barrier": 100.0, "reaction_energy": 14.1, "error": 0.7}]}

* * *

{"reactant": "C=C(C)/C(=N/C)N(O)C(C)O", "reactions_kcal_mol": [{"product": "C=N/C(=N/O)C(=C)C.CCO", "barrier": 62.9, "reaction_energy": 15.8, "error": 0.8, "type": "loss of ethanol"}, {"product": "C/N=C1/[C@H](C)CO[C@H](C)N1O", "barrier": 65.6, "reaction_energy": -9.1, "error": 0.8}]}

* * *

{"reactant": "C[SiH2]C(=S)/C(Br)=N\\SC", "reactions_kcal_mol": [{"product": "C[SiH]1C(S)=C(Br)N=S1C", "barrier": 49.3, "reaction_energy": -6.6, "error": 2.1}, {"product": "C=S.C[SiH2]C(=S)C(=N)Br", "barrier": 62.8, "reaction_energy": 18.9, "error": 0.6}]}

* * *

{"reactant": "CC/C=C(/C)NN", "reactions_kcal_mol": [{"product": "CCC/C(C)=N/N", "barrier": 57.6, "reaction_energy": -11.8, "error": 0.5, "type": "[1,3] hydrogen shift"}, {"product": "C.C=C/C(C)=N/N", "barrier": 64.1, "reaction_energy": 6.1, "error": 0.5, "type": "loss of methane"}]}

* * *

{"reactant": "N/C=C(\\CCN)OCF", "reactions_kcal_mol": [{"product": "C=C/C(=C\\N)OCF.N", "barrier": 71.1, "reaction_energy": 11.2, "error": 0.6, "type": "loss of ammonia"}, {"product": "C/C(=C\\N)OCF.C=N", "barrier": 72.0, "reaction_energy": 24.5, "error": 2.1}, {"product": "NC=C=CCN.OCF", "barrier": 83.8, "reaction_energy": 32.0, "error": 0.6}]}

* * *

{"reactant": "C#CC1=CC(=O)OC1([O-])F", "reactions_kcal_mol": [{"product": "C#CC1(F)C=C([O-])OC1=O", "barrier": 12.5, "reaction_energy": 6.3, "error": 0.7, "type": "[1,2] shift of a group"}, {"product": "[CH-]=C(F)C1=CC(=O)OC1=O", "barrier": 25.6, "reaction_energy": 16.7, "error": 0.7, "type": "[1,3] shift of a group"}, {"product": "O=C1OC([O-])=CC1=C=CF", "barrier": 30.9, "reaction_energy": -4.7, "error": 0.7, "type": "[1,4] shift of a group"}]}

* * *

{"reactant": "COc1ccc(C(C(=O)O)C(=O)O)cc1", "reactions_kcal_mol": [{"product": "COc1ccc(C=C(O)O)cc1.O=C=O", "barrier": 30.2, "reaction_energy": 13.5, "error": 0.6, "type": "loss of carbon dioxide"}]}

* * *

{"reactant": "O=C=C(F)F.OC=C=C(Cl)Cl", "reactions_kcal_mol": [{"product": "O=CC(=C(Cl)Cl)C(O)=C(F)F", "barrier": 7.1, "reaction_energy": -65.3, "error": 0.8, "type": "addition"}, {"product": "O/C=C1/O[C]C(F)(F)C1(Cl)Cl", "barrier": 16.6, "reaction_energy": -20.9, "error": 0.8, "type": "[3+2] cycloaddition"}, {"product": "OC(OC=C=C(Cl)Cl)=C(F)F", "barrier": 27.9, "reaction_energy": -27.2, "error": 0.8, "type": "addition"}]}

* * *

{"reactant": "O=C=C1NCOCC1=O", "reactions_kcal_mol": [{"product": "O=C1OC2=C1NCOC2", "barrier": 18.8, "reaction_energy": 16.1, "error": 0.6, "type": "ring closure (ring of 4)"}, {"product": "C=C(O)C(=C=O)NC=O", "barrier": 67.9, "reaction_energy": -11.0, "error": 0.7}, {"product": "O=C1C=NCOC1.[C-]#[O+]", "barrier": 74.3, "reaction_energy": -8.8, "error": 0.6, "type": "loss of carbon monoxide"}, {"product": "O=C=C1N2COCC12O", "barrier": 78.7, "reaction_energy": 29.8, "error": 0.6}, {"product": "O=C=CNCOC=C=O", "barrier": 80.1, "reaction_energy": 31.3, "error": 0.7}]}